Computed reactions and their energies (gas phase, no zero-point energy; products apart; closed-shell steps only)

C/N=C(/C)SC#CC(C)F
→ C#CC(C)F.C=NC(C)=S: ΔE = 22.5 ± 0.7 kcal/mol
→ C=C(NC)SC#CC(C)F: ΔE = 6.9 ± 0.7 kcal/mol

---

CC#CC(C)/C=C/N
→ C/C=C1\[C@H](C)[C@H]1C=N: ΔE = 2.0 ± 0.6 kcal/mol
→ CC1=CC1(C)/C=C/N: ΔE = 18.0 ± 0.6 kcal/mol

---

CC(N)(CF)C(=N)C#N
→ CC(N)(C#N)CF.[C-]#[NH+]: ΔE = 25.5 ± 0.6 kcal/mol
→ CC(=N)CF.N=C=C=N: ΔE = 64.5 ± 0.6 kcal/mol
→ CC([NH3+])([CH-]F)C(=N)C#N: ΔE = 63.6 ± 0.7 kcal/mol
→ C/C(N)=C/F.N=C=C=N: ΔE = 67.1 ± 0.6 kcal/mol
→ C=C(N)CF.N=C=C=N: ΔE = 67.8 ± 0.6 kcal/mol

---

COC1=CSCC(C)=C1
→ C=C(C)/C=C(\C=S)OC: ΔE = 20.5 ± 0.6 kcal/mol
→ COC1=CC(C)=CSC1: ΔE = -2.2 ± 0.6 kcal/mol
→ C=C1C=C(OC)CSC1: ΔE = 1.0 ± 0.6 kcal/mol
→ COC1=CC(C)C=[S+][CH-]1: ΔE = 29.6 ± 0.6 kcal/mol
→ C=[O+][C-]1C=C(C)CSC1: ΔE = 43.7 ± 2.1 kcal/mol